Calculated reactions, lowest barriers found (gas phase, electronic energies; relative to separate molecules; products apart, ions in contact; closed-shell steps only)

Reactions of C=P(C)(C)C.CSC(=O)CO
→ CSC(=O)COP(C)(C)(C)C: ΔE -18.3 ± 0.8 kcal/mol, Ea = -4.3 ± 0.8 kcal/mol  (addition)
→ CS/C(=C/O)OP(C)(C)(C)C: ΔE -11.2 ± 0.8 kcal/mol, Ea = 10.6 ± 0.8 kcal/mol  (addition)
→ CSC(=O)CCP(C)(C)(C)O: ΔE -32.6 ± 0.8 kcal/mol, Ea = 60.8 ± 0.8 kcal/mol

* * *

Reactions of CSC(C)=O.P
→ CSC(C)(O)P: ΔE -1.0 ± 0.5 kcal/mol, Ea = 52.0 ± 0.5 kcal/mol  (addition)
→ CC(=O)P.CS: ΔE 9.6 ± 0.4 kcal/mol, Ea = 57.4 ± 0.5 kcal/mol
→ CC=O.CSP: ΔE 2.5 ± 0.4 kcal/mol, Ea = 63.3 ± 0.5 kcal/mol
→ CSC(C)OP: ΔE -7.1 ± 0.4 kcal/mol, Ea = 66.1 ± 0.5 kcal/mol  (addition)

* * *

Reactions of C=C1CC(CF)=C1C
→ C=C=C(C)C(=C)CF: ΔE 5.0 ± 0.6 kcal/mol, Ea = 41.5 ± 0.6 kcal/mol  (ring opening)
→ C=C1C[C@@H]2[C@@H](F)[C@]12C: ΔE 10.4 ± 0.6 kcal/mol, Ea = 71.0 ± 0.6 kcal/mol
→ CC1=CC(CF)=C1C: ΔE 32.4 ± 0.6 kcal/mol, Ea = 87.0 ± 0.6 kcal/mol  ([1,3] hydrogen shift)
→ C#C/C(C)=C(\C)CF: ΔE 6.6 ± 0.6 kcal/mol, Ea = 106.7 ± 0.6 kcal/mol

* * *

Reactions of C[BH2-][NH+]1CC1S(C)(=O)=O
→ C=S(=O)(O)C1C[NH+]1[BH2-]C: ΔE 47.3 ± 0.6 kcal/mol, Ea = 65.5 ± 0.6 kcal/mol  ([1,3] hydrogen shift)
→ C[BH2-]/[NH+]=C(/C)S(C)(=O)=O: ΔE -8.8 ± 0.6 kcal/mol, Ea = 65.7 ± 2.1 kcal/mol
→ BNC(CC)S(C)(=O)=O: ΔE -43.5 ± 0.6 kcal/mol, Ea = 68.5 ± 0.6 kcal/mol

* * *

Reactions of O=N[C@@]1(Cl)O[C@H]2NN2S1
→ [O-][NH+]1N2C3OC1(Cl)SN32: ΔE 19.7 ± 0.6 kcal/mol, Ea = 35.1 ± 2.1 kcal/mol
→ N=C1NSC(Cl)(N=O)O1: ΔE -42.1 ± 0.7 kcal/mol, Ea = 35.2 ± 0.6 kcal/mol
→ S=C(Cl)OC1N=[NH+]1.[N-]=O: ΔE 25.7 ± 2.1 kcal/mol, Ea = 39.8 ± 2.1 kcal/mol

* * *

Reactions of CSC(=O)Cc1ccc(C(F)(F)F)cc1.O
→ CSC(O)(O)Cc1ccc(C(F)(F)F)cc1: ΔE 0.7 ± 1.1 kcal/mol, Ea = 42.6 ± 1.1 kcal/mol  (addition)
→ CS.O=C(O)Cc1ccc(C(F)(F)F)cc1: ΔE -0.3 ± 1.1 kcal/mol, Ea = 44.7 ± 1.1 kcal/mol